Calculated reaction energies (gas phase, electronic energies; products apart; closed-shell steps only; ±0.6 kcal/mol)

Start: C[Si](C)(C)C(O)CN
1. C=CO.C[Si](C)(C)N; reaction energy -3 kcal/mol
2. CC(CN)[Si](C)(C)O; reaction energy -33 kcal/mol
3. C[Si](C)(C)/C=C/N.O; reaction energy +3 kcal/mol
4. C=C(O)[Si](C)(C)C.N; reaction energy +9 kcal/mol
5. C[Si](C)(C)C(=O)CN.[H][H]; reaction energy +26 kcal/mol
6. CN.C[Si](C)(C)C=O; reaction energy +22 kcal/mol

* * *

Start: C=CCNCS
1. C=CC[NH2+]C[S-]; reaction energy +22 kcal/mol
2. C=CCN=C.S; reaction energy +18 kcal/mol
3. C=CC.N=CS; reaction energy +10 kcal/mol
4. CC1CNCS1; reaction energy -20 kcal/mol
5. C=CCS.C=N; reaction energy +17 kcal/mol
6. C1CNCSC1; reaction energy -20 kcal/mol

* * *

Start: C=NC[C@H](C)[C@@H](C)SC
1. C=CC(C)SC.C=NC; reaction energy +24 kcal/mol